Loss of ketene, calculated (gas phase, no zero-point energy; products apart; from a machine-learned potential, ±0.5 kcal/mol)

barrier, reaction energy in kcal/mol
C#COC(N)CN>>C=C=O.N=CCN  14.4  -13.3
C#COC(N)CN>>C=C=O.N/C=C\N  21.1  -14.6
C#COC(N)CN>>C=C=O.N/C=C/N  26.7  -11.0
C#COCCN(C)C(=C)C>>C=C=O.C=CN(C)C(=C)C  34.7  -23.2